Lowest calculated barriers found (electronic energies, gas phase; products apart; ±0.5 kcal/mol)

Start: COC1(Br)NCO1
* C=N.COC(=O)Br, energy change -8.0 kcal/mol, barrier 36.1 kcal/mol  (retro-[2+2] cycloaddition)
* C=O.COC(=N)Br, energy change 2.6 kcal/mol, barrier 43.5 kcal/mol  (retro-[2+2] cycloaddition)

---

Start: CC1(C)C=CC=C=N1
* CC(C)=C/C=C\C#N, energy change -47.1 kcal/mol, barrier 10.0 kcal/mol  (ring opening)